Calculated start, saddle point and product (gas phase, no zero-point energy; ±3 kJ/mol)

CC1CCC(=O)C1=N → C[C@H]1CC[C@@]2(O)N=C12

Reactant (Å):
C 1.79 -1.08 0.11
C 0.49 -0.51 -0.42
C -0.78 -1.00 0.29
C -1.86 0.04 -0.04
C -1.08 1.34 -0.08
O -1.50 2.46 0.06
C 0.38 0.99 -0.30
N 1.33 1.82 -0.33
H 2.64 -0.64 -0.41
H 1.89 -0.85 1.17
H 1.82 -2.16 -0.02
H 0.40 -0.75 -1.49
H -0.60 -1.02 1.36
H -1.06 -2.01 -0.02
H -2.69 0.09 0.66
H -2.27 -0.12 -1.04
H 0.94 2.76 -0.21

Transition state (Å), 264 kJ/mol above it:
C 1.91 -1.18 0.09
C 0.65 -0.57 -0.49
C -0.65 -1.00 0.26
C -1.67 0.18 0.21
C -0.86 1.31 -0.31
O -1.43 2.46 -0.68
C 0.51 0.91 -0.31
N 0.95 1.76 0.52
H 2.79 -0.88 -0.48
H 2.04 -0.86 1.12
H 1.85 -2.27 0.07
H 0.55 -0.81 -1.55
H -0.38 -1.20 1.29
H -1.08 -1.91 -0.16
H -2.13 0.37 1.18
H -2.49 0.00 -0.50
H -0.72 3.05 -0.96

Product (Å), at 232 kJ/mol:
C 1.93 -1.23 0.03
C 0.67 -0.61 -0.55
C -0.64 -0.97 0.27
C -1.61 0.25 0.32
C -0.77 1.41 -0.17
O -1.41 2.41 -0.87
C 0.52 0.86 -0.38
N 0.52 1.67 0.62
H 2.80 -0.98 -0.57
H 2.09 -0.87 1.05
H 1.84 -2.31 0.06
H 0.54 -0.88 -1.60
H -0.31 -1.21 1.28
H -1.11 -1.85 -0.16
H -2.02 0.39 1.32
H -2.45 0.13 -0.37
H -0.78 3.13 -0.99

Changing bonds at start, saddle and product (Å; atoms numbered as listed): N8–H17 1.02, 2.58, 2.53; C5–N8 2.48, 2.04, 1.53; O6–H17 2.47, 0.97, 0.96


BN(N)CC1C=NCN1 → BN(N)CC(C=N)N=C

Reactant (Å):
B 1.16 -2.12 -1.04
N 1.22 -0.74 -1.04
N 2.48 -0.09 -1.02
C 0.07 0.13 -0.99
C -0.13 0.81 0.37
C -1.36 1.69 0.33
N -2.35 1.22 0.99
C -1.91 -0.05 1.58
N -0.46 -0.15 1.41
H 2.16 -2.75 -1.04
H 0.07 -2.62 -1.06
H 2.60 0.38 -0.12
H 2.49 0.63 -1.73
H 0.15 0.90 -1.77
H -0.81 -0.47 -1.21
H 0.77 1.38 0.62
H -1.44 2.61 -0.23
H -2.43 -0.85 1.04
H -2.20 -0.10 2.63
H -0.01 0.13 2.27

Transition state (Å), 386 kJ/mol above it:
B 0.71 -2.22 -1.13
N 1.01 -0.87 -1.05
N 2.37 -0.45 -1.03
C 0.02 0.19 -0.92
C 0.07 0.92 0.42
C -1.18 1.90 0.48
N -2.14 1.65 1.24
C -1.35 -0.38 1.62
N -0.09 0.13 1.60
H 1.58 -3.01 -1.21
H -0.45 -2.51 -1.10
H 2.57 -0.05 -0.12
H 2.48 0.29 -1.71
H 0.17 0.93 -1.71
H -0.96 -0.26 -1.08
H 1.00 1.49 0.50
H -1.12 2.78 -0.17
H -1.89 -0.69 0.73
H -1.70 -0.78 2.56
H -1.05 0.88 2.06

Product (Å), at 65 kJ/mol:
B 0.42 -2.18 -1.32
N 0.81 -0.88 -1.04
N 2.18 -0.58 -0.86
C -0.11 0.24 -0.89
C 0.04 1.00 0.43
C -0.99 2.11 0.45
N -1.93 2.29 1.28
C -0.72 -0.84 1.68
N -0.01 0.22 1.66
H 1.24 -3.02 -1.45
H -0.75 -2.38 -1.43
H 2.34 -0.32 0.11
H 2.42 0.22 -1.43
H 0.07 0.96 -1.70
H -1.12 -0.15 -1.02
H 1.01 1.50 0.43
H -0.90 2.82 -0.37
H -1.27 -1.23 0.83
H -0.76 -1.40 2.61
H -1.91 1.57 2.01

Changing bonds at start, saddle and product (Å; atoms numbered as listed): N7–C8 1.47, 2.21, 3.38; N9–H20 1.01, 1.30, 2.35; N7–H20 2.89, 1.57, 1.02